[1,3] shift of a group, calculated (electronic energies, gas phase; closed-shell steps only)

(reaction energy; kJ/mol)
C=NC(C)(C)C=O>>CC(C)=NCC=O  -16 ± 2
C[C@H]1CC(=S)[C@]1(C)[SiH3]>>CC1=C(S[SiH3])CC1C  -41 ± 2
CC(F)(Br)C#N>>CC(F)=C=NBr  181 ± 2
CCC(=N)S/C(C)=N\C>>CCC(=S)N/C(C)=N\C  -31 ± 3
C=C=C(F)SC(=O)OC=C>>C=C=C(F)SC(=O)CC=O  -15 ± 3
C#CCC1C[S+]1C(C)=O>>C#CCC1COC(C)=[S+]1  -79 ± 3
C#CNCN>>N=C=CCN  -65 ± 1
C[C@]12CC[Si@H](N=C1C#N)S2>>CC1=C(C#N)N2S[SiH]2CC1  121 ± 3
CCOC=C=C=S>>CCC(=C=S)C=O  -102 ± 2
N#CPCl>>P=C=NCl  241 ± 1